Easiest reactions found, calculated (gas phase, electronic energies; reactants and products apart; closed-shell steps only; machine-learned potential)

# COCC(CN)C(=O)O
- COCC(CN)=C(O)O: activation energy 51.3 ± 0.6 kcal/mol; ΔE 20.2 ± 0.6 kcal/mol
- COCC1CNC1(O)O: activation energy 59.5 ± 0.6 kcal/mol; ΔE 26.4 ± 0.6 kcal/mol
- C=C(CN)C(=O)O.CO: activation energy 60.6 ± 0.6 kcal/mol; ΔE 16.5 ± 0.6 kcal/mol
- COCC1CNC1=O.O: activation energy 62.9 ± 0.6 kcal/mol; ΔE 22.4 ± 0.6 kcal/mol
- COCCCN.O=C=O: activation energy 78.0 ± 0.6 kcal/mol; ΔE -2.6 ± 0.6 kcal/mol
- NCC1COCC1(O)O: activation energy 86.8 ± 0.6 kcal/mol; ΔE 6.3 ± 0.6 kcal/mol
- C=N.COCCC(=O)O: activation energy 103.0 ± 0.7 kcal/mol; ΔE 23.9 ± 0.6 kcal/mol
# CC#CCC(C(=O)O)[Si](C)(C)C
- C/C=C1\CC([Si](C)(C)C)C(=O)O1: activation energy 60.5 ± 0.9 kcal/mol; ΔE -20.3 ± 0.8 kcal/mol
- C/C=C1\CC1[Si](C)(C)C.O=C=O: activation energy 61.6 ± 0.9 kcal/mol; ΔE 2.2 ± 0.8 kcal/mol
- CC#CCC[Si](C)(C)C.O=C=O: activation energy 70.1 ± 0.8 kcal/mol; ΔE -1.6 ± 0.8 kcal/mol
- CC1=CCC([Si](C)(C)C)C(=O)O1: activation energy 80.4 ± 0.8 kcal/mol; ΔE -20.4 ± 0.8 kcal/mol
- CC1=C=CC([Si](C)(C)C)C1(O)O: activation energy 93.7 ± 0.9 kcal/mol; ΔE 57.0 ± 0.9 kcal/mol
- C/C(O)=C1\CC([Si](C)(C)C)C1=O: activation energy 95.1 ± 0.9 kcal/mol; ΔE -2.3 ± 0.9 kcal/mol
# CN(CN)CSCN
- C[N+](CN)(CN)C[S-]: activation energy 52.0 ± 0.6 kcal/mol; ΔE 14.7 ± 0.6 kcal/mol
- C=N.CNCSCN: activation energy 55.4 ± 0.6 kcal/mol; ΔE 20.0 ± 0.6 kcal/mol
# CC(CCO)C(=O)O
- CC1CCOC1(O)O: activation energy 40.7 ± 0.3 kcal/mol; ΔE 6.5 ± 0.3 kcal/mol
- CC1CCOC1=O.O: activation energy 46.4 ± 0.3 kcal/mol; ΔE 5.0 ± 0.3 kcal/mol
- CC(CC=O)C(O)O: activation energy 55.2 ± 0.3 kcal/mol; ΔE 16.8 ± 0.3 kcal/mol
- CC(CCO)=C(O)O: activation energy 79.8 ± 0.3 kcal/mol; ΔE 22.5 ± 0.3 kcal/mol
- CCCCO.O=C=O: activation energy 79.9 ± 0.3 kcal/mol; ΔE -2.6 ± 0.3 kcal/mol
- CC(=C=O)CCO.O: activation energy 82.6 ± 0.3 kcal/mol; ΔE 40.0 ± 0.3 kcal/mol
- C[C@@H]1[C@@H](CO)C1(O)O: activation energy 87.5 ± 0.3 kcal/mol; ΔE 37.5 ± 0.3 kcal/mol
- C=O.CC(C)C(=O)O: activation energy 95.2 ± 0.3 kcal/mol; ΔE 19.3 ± 0.3 kcal/mol
# CP(C)C(CC(F)(F)F)C(=O)O
- C=PC.OC(O)=CCC(F)(F)F: activation energy 54.6 ± 0.8 kcal/mol; ΔE 55.6 ± 0.8 kcal/mol
- CP(C)C(CC(F)(F)F)=C(O)O: activation energy 72.3 ± 0.8 kcal/mol; ΔE 19.4 ± 0.8 kcal/mol
- CP(C)C(=C=O)CC(F)(F)F.O: activation energy 75.6 ± 0.8 kcal/mol; ΔE 33.2 ± 0.8 kcal/mol
- CP(C)CCC(F)(F)F.O=C=O: activation energy 83.8 ± 0.8 kcal/mol; ΔE -4.4 ± 0.8 kcal/mol
- C=PC.O=C(O)CCC(F)(F)F: activation energy 92.9 ± 0.8 kcal/mol; ΔE 30.3 ± 0.8 kcal/mol
# C=NC(=S)OC.N#CC#CCl
- COC1=NCC(C#N)=C(Cl)S1: activation energy 16.1 ± 0.8 kcal/mol; ΔE -61.7 ± 0.8 kcal/mol
- C=NC1(OC)N=C=C=C(Cl)S1: activation energy 29.4 ± 0.8 kcal/mol; ΔE 22.4 ± 0.8 kcal/mol
- COC1=NCC(C#CCl)=NS1: activation energy 29.9 ± 0.8 kcal/mol; ΔE -18.2 ± 0.8 kcal/mol
# CC1=CCC[C@@H]([SiH3])[C@@H]1F
- CC1=CCCC([SiH3])=C1.F: activation energy 53.1 ± 0.6 kcal/mol; ΔE 8.9 ± 0.7 kcal/mol
# CO[C@@H]1CC[C@]2(P)C[C@H]1C2
- CO.P[C@]12CC=C[C@H](C1)C2: activation energy 68.0 ± 0.7 kcal/mol; ΔE 16.5 ± 0.7 kcal/mol
- CO[C@@H]1CCC(=P)C[C@H]1C: activation energy 72.0 ± 0.7 kcal/mol; ΔE -7.5 ± 0.7 kcal/mol
# O=C(O)CC[SiH3]
- OC1CC[SiH2]O1: activation energy 49.7 ± 0.4 kcal/mol; ΔE -19.1 ± 0.4 kcal/mol
- O=C1CC[SiH2]O1.[H][H]: activation energy 52.4 ± 0.4 kcal/mol; ΔE -5.9 ± 0.4 kcal/mol
- O=CCC[SiH2]O: activation energy 54.3 ± 0.4 kcal/mol; ΔE -15.2 ± 0.4 kcal/mol
- OC1(O[SiH3])CC1: activation energy 58.4 ± 0.4 kcal/mol; ΔE 15.8 ± 0.4 kcal/mol
- CCC(=O)O[SiH3]: activation energy 65.4 ± 0.4 kcal/mol; ΔE -22.5 ± 0.4 kcal/mol
- OC(O)=CC[SiH3]: activation energy 74.0 ± 0.4 kcal/mol; ΔE 25.2 ± 0.4 kcal/mol
- CC[SiH3].O=C=O: activation energy 76.5 ± 0.4 kcal/mol; ΔE -4.8 ± 0.4 kcal/mol
- O.O=C=CC[SiH3]: activation energy 78.9 ± 0.4 kcal/mol; ΔE 38.2 ± 0.4 kcal/mol
- OC1(O)CC1[SiH3]: activation energy 81.4 ± 0.4 kcal/mol; ΔE 35.1 ± 0.4 kcal/mol
# COC1=C[C@@H](C)[C@H]2C[C@@H]12
- COC1=CC[C@@H]2[C@H](C)[C@H]12: activation energy 48.9 ± 2.0 kcal/mol; ΔE 0.2 ± 0.4 kcal/mol
- COC1=CCCC(C)=C1: activation energy 57.9 ± 0.4 kcal/mol; ΔE -13.8 ± 0.4 kcal/mol
- COC1=CC=CC(C)C1: activation energy 72.2 ± 0.4 kcal/mol; ΔE -13.4 ± 0.4 kcal/mol
- C=C1C=C(OC)CC1C: activation energy 90.5 ± 2.0 kcal/mol; ΔE -12.6 ± 0.4 kcal/mol
# CC/C(C(C)=O)=C(/C)SC
- C=C(SC)/C(CC)=C(/C)O: activation energy 28.7 ± 0.7 kcal/mol; ΔE 7.5 ± 0.7 kcal/mol
- C=C(O)/C(CC)=C(\C)SC: activation energy 64.5 ± 0.7 kcal/mol; ΔE 11.7 ± 0.7 kcal/mol
- C.C/C=C(/C(C)=O)C(C)=S: activation energy 72.1 ± 0.7 kcal/mol; ΔE 13.8 ± 0.7 kcal/mol
- CCC1=C(C)OCC1SC: activation energy 72.2 ± 0.7 kcal/mol; ΔE -0.3 ± 0.7 kcal/mol
- C=C(O)C(CC)C(=C)SC: activation energy 73.3 ± 0.7 kcal/mol; ΔE 14.6 ± 0.7 kcal/mol
- C.C=C(SC)C(=C=O)CC: activation energy 77.7 ± 0.7 kcal/mol; ΔE 27.6 ± 0.7 kcal/mol
# CC1[BH-](C(F)/C=[NH+]/CO)C1P
- CC1C(P)[B-]12[OH+]CNC2CF: activation energy 26.1 ± 0.8 kcal/mol; ΔE -27.7 ± 0.8 kcal/mol
- C=O.CC1[BH-](C(F)C=[NH2+])C1P: activation energy 45.1 ± 0.8 kcal/mol; ΔE 16.8 ± 0.8 kcal/mol